[1,2] shift of a group, calculated reaction energy and barrier (electronic energies, gas phase; closed-shell steps only; from a machine-learned potential)

reaction energy, barrier in kJ/mol
- N#CC#CO[C]C1=CC1 → N#CC#CC(=O)C1=CC1: -312 ± 3, 102 ± 9
- COS(=O)(=O)OCc1ccc([N+](=O)[O-])cc1 → COS(=O)(=O)OCc1ccc(ON=O)cc1: 8 ± 5, 274 ± 5
- CC1=CNOC(Cl)CC1 → CC1=C[NH+]([O-])C(Cl)CC1: 62 ± 3, 257 ± 9
- CCCO/C(OC)=C(/N)C#N → CCCOC([C]N)(C#N)OC: 152 ± 3, 282 ± 3
- CON1CC=C(O)C1 → C[N+]1([O-])CC=C(O)C1: 34 ± 2, 304 ± 3
- COc1ccc(-c2c[n+](C)[c-]n2C)cc1 → C/N=C1\C(c2ccc(OC)cc2)=CN1C: 87 ± 4, 358 ± 4
- S=C1SCCC(Br)S1 → BrC1CCS[C]SS1: 127 ± 2, 245 ± 9
- C=CC(=C)BC(C)=O → C=CC(=C)[BH-](C)C#[O+]: -50 ± 2, 56 ± 2
- CCC1=NCN(OC)CC1 → CCC1=NC[N+](C)([O-])CC1: 34 ± 3, 297 ± 3
- O=C=C1SPC1F → O=C=C1C(F)[PH]1=S: 21 ± 2, 207 ± 9